Calculated reaction energies (gas phase, electronic energies; products apart; closed-shell steps only; machine-learned potential, ±0.5 kcal/mol)

reaction, reaction energy (kcal/mol)
C=CCC#COC(C)=O>>C=C=O.C=CCC=C=O,5
C=CCC#COC(C)=O>>CC(=O)OC1=C2CC2C1,30
C=CCC#COC(C)=O>>CC(=O)OC1=CC=CC1,-45
C=CCC#COC(C)=O>>C#C.C=C=COC(C)=O,30
C=CCC#COC(C)=O>>C=CCC#COC(=C)O,26
CC#COC>>CC(C)=C=O,-40
CC#COC>>C=[O+]/[C-]=C/C,43
CC#COC>>C=C[C]OC,19
CCC1(SO)CC1>>C=CC(CC)SO,-4
CCC1(SO)CC1>>CCC1=CC1.OS,53
CCC1(SO)CC1>>C/C=C(\CC)SO,-7
CCC1(SO)CC1>>CC[C@@]12C[C@@H]1S2.O,19
OCC#Cc1cccs1>>OC=C=C=C1CC=CS1,24
OCC#Cc1cccs1>>C(=C1CO1)=C1CC=CS1,41
OCC#Cc1cccs1>>C(=C1/CO1)/c1cccs1,5
OCC#Cc1cccs1>>C#Cc1cccs1.C=O,20
OCC#Cc1cccs1>>OC=C=C=C=C/C=C\S,49
OCC#Cc1cccs1>>C=C=CC(=S)C#CCO,49